Loss of isocyanic acid, calculated reaction energy (gas phase, electronic energies; products apart; closed-shell steps only; machine-learned potential, ±0.03 eV)

reaction energy in eV
- COOC(=O)CC(N)=O → C=C(O)OOC.N=C=O: 1.72
- CC1(O)NCCCN1C(N)=O → CC1(O)NCCCN1.N=C=O: 0.90
- C/C=C(/CO)C(N)=O → C/C=C/CO.N=C=O: 0.83
- COOC(=O)CC(N)=O → COOC(C)=O.N=C=O: 0.67
- CC(=O)OOCC(N)=O → COOC(C)=O.N=C=O: 0.84